Isomers by computed energy, kJ/mol (electronic energies, gas phase; best shapes found; from a machine-learned potential, ±1.8 kJ/mol)

CC([O-])S(C)=O  0
COC(C)S[O-]  29
C=S([O-])C(C)O  54
C/C(O)=S(/C)[O-]  129
[CH2-]C(O)S(C)=O  137